Easiest reactions found, calculated (gas phase, no zero-point energy; relative to separate molecules; ±0.6 kcal/mol)

reaction, barrier, reaction energy (kcal/mol)
CCO.FC(F)(F)C1CS1 -> CCOCC(S)C(F)(F)F | 47.2 | -13.9
CCO.FC(F)(F)C1CS1 -> CCOC(CS)C(F)(F)F | 53.7 | -13.1
C1=CCC=C1.C1CS1 -> C1=C[C@@H]2C[C@H]1CCS2 | 50.2 | -29.6
C1=CCC=C1.C1CS1 -> C1=C[C@@H]([C@@H]2CS2)CC1 | 53.0 | -21.8
C1=CCC=C1.C1CS1 -> C1=C[C@H]2CSC[C@@H]1C2 | 78.3 | -32.9